Computed reactions and their energies (electronic energies, gas phase; products apart; closed-shell steps only; machine-learned potential, ±0.6 kcal/mol)

CC[C:1](=C=C(C)[OH:2])[S:3]C>>CC[C:1]#CC(C)=[O:2].C[SH:3]
broken C1-S3, O2-H4; formed S3-H4
ΔE +15.2 kcal/mol

CC[C:1](=C=[C:2](C)O)[S:3][CH3:4]>>CC[C:1]#C[CH:2](C)O.[S:3]=[CH2:4]
broken C1-S3, C4-H5; formed C2-H5
ΔE +33.8 kcal/mol

CC[C:1](=C=C(O)[CH3:2])[S:3]C>>CC[C:1]#CC(O)=[CH2:2].C[SH:3]
broken C1-S3, C2-H4; formed S3-H4
ΔE +25.4 kcal/mol

CCC(=[C:1]=C(C)O)[S:2][CH3:3]>>CCC(/[C:1](=C(\C)O)[CH3:3])=[S:2]
broken S2-C3; formed C1-C3
ΔE -16.8 kcal/mol

CCC(=C=[C:1]([CH3:2])[OH:3])SC>>CCC(=C=[C:1]=[O:3])SC.[CH4:2]
broken C1-C2, O3-H4; formed C2-H4
ΔE +8.5 kcal/mol

CC[C:1]1(CC)N=C(S)[CH:2]1O>>CC[C:1](CC)=N/C(S)=[CH:2]/O
broken C1-C2
ΔE -1.9 kcal/mol

CCC1(CC)C(O)C([SH:2])=[N:1]1>>CCC1(CC)C(O)C(=[S:2])[NH:1]1
broken S2-H3; formed N1-H3
ΔE -12.3 kcal/mol

CC[C:1]1(CC)N=C(S)[CH:2]1O>>CC[C:1](CC)=N/C(S)=[CH:2]\O
broken C1-C2
ΔE -5.3 kcal/mol

CC[C:1]1(CC)[N:2]=[C:3](S)[CH:4]1O>>CC[C:1](CC)=[CH:4]O.S[C:3]#[N:2]
broken C1-N2, C3-C4
ΔE +7.3 kcal/mol

CCC1(CC)N=[C:1]([SH:2])[CH:3]1O>>CCC(CC)(N=[C:1]=[S:2])[CH2:3]O
broken C1-C3, S2-H4; formed C3-H4
ΔE -22.3 kcal/mol

CCC1(CC)N=[C:1](S)[CH:2]1[OH:3]>>CCC(CC)(/N=[CH:1]/S)[CH:2]=[O:3]
broken C1-C2, O3-H4; formed C1-H4
ΔE -3.1 kcal/mol

CO[C@@H](C)[C@](C)(O)[C@H:1]([CH3:2])[OH:3]>>CO[C@@H](C)[C@](C)(O)[CH:1]=[CH2:2].[OH2:3]
broken C1-O3, C2-H4; formed O3-H4
ΔE +17.6 kcal/mol

CO[C@@H](C)[C@:1]([C@H](C)O)([CH3:2])[OH:3]>>CO[C@@H](C)[C:1]([C@H](C)O)=[CH2:2].[OH2:3]
broken C1-O3, C2-H4; formed O3-H4
ΔE +17.1 kcal/mol

CO[C@@H:1](C)[C@@:2](C)([C@H](C)O)[OH:3]>>CC(O)[C:2](C)=[O:3].CO[CH2:1]C
broken C1-C2, O3-H4; formed C1-H4
ΔE +12.8 kcal/mol